Lowest calculated barriers found (gas phase, electronic energies; reactants and products apart; closed-shell steps only; machine-learned potential)

# C[SiH](C#[O+])S[B-](C)(C)C#N
- CB(C)S[SiH](C)C(=O)C#N: barrier 1.09 ± 0.03 eV, ΔE 0.01 ± 0.03 eV
- CB(C#N)S[SiH](C)C(C)=O: barrier 1.45 ± 0.03 eV, ΔE -0.61 ± 0.03 eV

# CC1C(N)=C1P.O=C(O)CCO
- CC1C(N)=C1PC(O)(O)CCO: barrier 2.12 ± 0.04 eV, ΔE 0.15 ± 0.04 eV
- C[C@H]1C(N)=C1PO[C@@H](O)CCO: barrier 2.76 ± 0.04 eV, ΔE -0.09 ± 0.04 eV

# N=C(O)CSS
- NC(=O)CSS: barrier 1.54 ± 0.02 eV, ΔE -0.49 ± 0.02 eV
- N=C(O)C=S.S: barrier 2.90 ± 0.02 eV, ΔE 1.12 ± 0.02 eV
- CSS.N=C=O: barrier 3.68 ± 0.02 eV, ΔE 0.20 ± 0.02 eV
- N/C(O)=C/SS: barrier 3.72 ± 0.02 eV, ΔE 0.22 ± 0.02 eV

# CC(=O)CSC(C)(Cl)CNO
- CC(=O)CS/C(C)=C\NO.Cl: barrier 1.57 ± 0.03 eV, ΔE 0.60 ± 0.03 eV
- CC(=O)CSC(C)(Cl)C=N.O: barrier 2.68 ± 0.03 eV, ΔE -0.95 ± 0.03 eV
- C/C(O)=C\SC(C)(Cl)CNO: barrier 2.81 ± 0.03 eV, ΔE 0.38 ± 0.03 eV
- C=C(O)CSC(C)(Cl)CNO: barrier 3.16 ± 0.03 eV, ΔE 0.60 ± 0.03 eV
- C=C(Cl)CNO.CC(=O)CS: barrier 3.16 ± 0.09 eV, ΔE 1.08 ± 0.03 eV
- C/C(Cl)=C\NO.CC(=O)CS: barrier 3.20 ± 0.09 eV, ΔE 0.99 ± 0.03 eV
- C=NO.CC(=O)CSC(C)Cl: barrier 4.37 ± 0.03 eV, ΔE 0.58 ± 0.03 eV

# FC[C@H]1C[C@@H]2NN12
- FCC1CC=[NH+][N-]1: barrier 1.61 ± 0.09 eV, ΔE -0.62 ± 0.02 eV
- CC(CF)N1C=N1: barrier 3.35 ± 0.09 eV, ΔE 0.33 ± 0.02 eV

# O=CONSS.SCCS
- O=CSCCS.ONSS: barrier 1.87 ± 0.03 eV, ΔE 0.11 ± 0.03 eV
- OC(ONSS)SCCS: barrier 1.91 ± 0.03 eV, ΔE 0.05 ± 0.03 eV
- SCCSOCONSS: barrier 3.75 ± 0.09 eV, ΔE 0.84 ± 0.03 eV

# O=C(CO)C(O)C1CC1
- O=C(C(O)CO)C1CC1: barrier 2.10 ± 0.02 eV, ΔE -0.09 ± 0.02 eV
- O/C=C(/O)C(O)C1CC1: barrier 3.15 ± 0.02 eV, ΔE 0.56 ± 0.02 eV
- OC/C(O)=C(\O)C1CC1: barrier 3.19 ± 0.02 eV, ΔE 0.53 ± 0.02 eV
- C1=CC1.O/C=C(/O)CO: barrier 3.60 ± 0.02 eV, ΔE 2.93 ± 0.02 eV
- C1CC1.O=CC(=O)CO: barrier 3.91 ± 0.02 eV, ΔE 0.99 ± 0.02 eV
- C=O.O=CC(O)C1CC1: barrier 4.65 ± 0.02 eV, ΔE 1.11 ± 0.02 eV

# CO/C(F)=C\O.O/C=C/CBr
- CO[C@](F)(C=O)[C@@H](O)CCBr: barrier 1.22 ± 0.03 eV, ΔE -1.53 ± 0.03 eV
- COC(F)C=O.O/C=C/CBr: barrier 2.77 ± 0.03 eV, ΔE -0.44 ± 0.03 eV

# C=CSN1CS1.COC#CNN
- COC(=C=NN)CCSN1CS1: barrier 0.71 ± 0.04 eV, ΔE -2.16 ± 0.04 eV

# C=C(Cl)C1COO1
- C=C(Cl)C=O.C=O: barrier 1.10 ± 0.09 eV, ΔE -2.35 ± 0.02 eV

# C=C/C=C1/CCCCC1C
- C[C@H]1CCCC[C@@]12C=CC2: barrier 2.11 ± 0.02 eV, ΔE 0.47 ± 0.02 eV
- C/C=C\[C@]12CCCC[C@H]1C2: barrier 2.83 ± 0.09 eV, ΔE 0.52 ± 0.02 eV
- C/C=C\[C@]12C[C@H]1CC[C@H]2C: barrier 3.39 ± 0.02 eV, ΔE 0.46 ± 0.02 eV
- C=C=C/C(=C\C)CCCC: barrier 4.08 ± 0.09 eV, ΔE 1.40 ± 0.02 eV

# C=NC(NC)OC
- C/N=C/NC.C=O: barrier 1.64 ± 0.02 eV, ΔE 0.16 ± 0.02 eV
- C/N=C\OC.C=N: barrier 1.77 ± 0.02 eV, ΔE 0.62 ± 0.02 eV
- C=N/C=N/C.CO: barrier 2.47 ± 0.02 eV, ΔE 0.60 ± 0.02 eV